Calculated barriers for different R in [R]C=CCO (gas phase, no zero-point energy; closed-shell steps only; lowest routes found; machine-learned potential)

R = methoxy: CO/C=C/CO → COCC1CO1

| R | barrier (kcal/mol) | reaction energy (kcal/mol) |
|---|---|---|
| trimethylsilyl | 69.0 ± 0.6 | 10.1 ± 0.6 |
| silyl | 69.5 ± 0.3 | 10.3 ± 0.3 |
| trifluoromethyl | 70.2 ± 0.6 | 8.3 ± 0.6 |
| fluoromethyl | 70.4 ± 0.4 | 8.8 ± 0.4 |
| chloromethyl | 71.0 ± 0.4 | 9.3 ± 0.4 |
| cyclopropyl | 71.8 ± 0.3 | 10.4 ± 0.3 |
| isopropyl | 72.4 ± 0.3 | 10.4 ± 0.3 |
| ethyl | 72.4 ± 0.2 | 10.3 ± 0.2 |
| 4-methoxyphenyl | 72.5 ± 0.5 | 13.0 ± 0.5 |
| methylthio | 74.1 ± 0.4 | 12.2 ± 0.4 |
| trifluoromethoxy | 75.0 ± 0.6 | 10.7 ± 0.6 |
| methoxy | 79.1 ± 0.3 | 15.4 ± 0.2 |
| dimethylamino | 79.2 ± 0.5 | 15.7 ± 0.5 |